Computed reactions and barriers (electronic energies, gas phase; products apart, ions in contact; machine-learned potential)

reactant: C[CH:1]([N+](=O)[O-:3])[N:2]=O
product: C/[CH:1]=[N+](/[O-])[O:3][N:2]=O
bonds: broken C1-N2; formed N2-O3
barrier: 129 ± 2 kJ/mol
reaction energy: 89 ± 2 kJ/mol

reactant: C[CH:1](N=O)[N+:2](=O)[O-]
product: C/[CH:1]=N/[O-].O=[N+:2]=O
bonds: broken C1-N2
barrier: 163 ± 9 kJ/mol
reaction energy: 118 ± 9 kJ/mol

reactant: O=[N+]([O-])[CH:2]([CH3:1])[N:3]=O
product: O=[N+]([O-])[CH:2]=[CH2:1].O=[NH:3]
bonds: broken C1-H4, C2-N3; formed N3-H4
barrier: 201 ± 2 kJ/mol
reaction energy: 115 ± 2 kJ/mol

reactant: O=N[CH:2]([CH3:1])[N+:3](=O)[O-:4]
product: O=N[CH:2]=[CH2:1].O=[N:3][OH:4]
bonds: broken C1-H5, C2-N3; formed O4-H5
barrier: 205 ± 2 kJ/mol
reaction energy: 61 ± 2 kJ/mol

reactant: C[CH:1](N=O)[N+](=O)[O-:2]
product: C/[C:1](N=O)=[N+](\[O-])[OH:2]
bonds: broken C1-H3; formed O2-H3
barrier: 232 ± 2 kJ/mol
reaction energy: 10 ± 2 kJ/mol

reactant: CC1=N[C:1](=S)[CH:2](N)[S:3][CH2:4]1
product: CC(N=[C:1]=S)=[CH2:4].N[CH:2]=[S:3]
bonds: broken C1-C2, S3-C4
barrier: 169 ± 3 kJ/mol
reaction energy: 44 ± 3 kJ/mol

reactant: CC1=NC(=[S:1])C(N)S[CH2:2]1
product: CC1=[CH:2]SC(N)C([SH:1])=N1
bonds: broken C2-H3; formed S1-H3
barrier: 220 ± 3 kJ/mol
reaction energy: 2 ± 3 kJ/mol

reactant: NC1SCC([CH3:1])=[N:2]C1=S
product: NC1SCC(=[CH2:1])[NH:2]C1=S
bonds: broken C1-H3; formed N2-H3
barrier: 279 ± 3 kJ/mol
reaction energy: -21 ± 3 kJ/mol

reactant: C/[N:1]=C(/C[CH:3]=[NH:4])[CH2:2]F
product: C[N:1]1/C(=[CH:2]/F)C[CH:3]1[NH2:4]
bonds: broken C2-H5; formed N1-C3, N4-H5
barrier: 209 ± 2 kJ/mol
reaction energy: 41 ± 2 kJ/mol

reactant: C/[N:1]=C(\CF)[CH2:2]C=N
product: C[NH:1]/C(CF)=[CH:2]\C=N
bonds: broken C2-H3; formed N1-H3
barrier: 226 ± 2 kJ/mol
reaction energy: -34 ± 2 kJ/mol

reactant: C/N=[C:1](\[CH2:2]F)[CH2:3]C=[NH:4]
product: C(=[CH2:3])[NH2:4].CN=[C:1]=[CH:2]F
bonds: broken C1-C3, C2-H5; formed N4-H5
barrier: 251 ± 2 kJ/mol
reaction energy: 173 ± 2 kJ/mol

reactant: C/N=C(\CF)[CH2:1]C=[NH:2]
product: C/N=C(CF)/[CH:1]=C/[NH2:2]
bonds: broken C1-H3; formed N2-H3
barrier: 257 ± 2 kJ/mol
reaction energy: -6 ± 2 kJ/mol

reactant: N=CC/C(=N/[CH3:1])[CH2:2][F:3]
product: N=CCC(N=[CH2:1])=[CH2:2].[FH:3]
bonds: broken C1-H4, C2-F3; formed F3-H4
barrier: 310 ± 3 kJ/mol
reaction energy: 45 ± 2 kJ/mol

reactant: CO[C:1]1([O:2][CH2:3]O)C=[CH:4]OCC1
product: CO[C:1]1=C[CH2:4]OCC1.O[CH:3]=[O:2]
bonds: broken C1-O2, C3-H5; formed C4-H5
barrier: 200 ± 2 kJ/mol
reaction energy: -12 ± 2 kJ/mol

reactant: OCO[C:3]1([O:2][CH3:1])C=[CH:4]OCC1
product: OCO[C:3]1=C[CH2:4]OCC1.[CH2:1]=[O:2]
bonds: broken C1-H5, O2-C3; formed C4-H5
barrier: 202 ± 2 kJ/mol
reaction energy: 84 ± 2 kJ/mol

reactant: COC1([O:1][CH2:2][OH:3])C=COCC1
product: COC1([OH:1])C=COCC1.[CH2:2]=[O:3]
bonds: broken O1-C2, O3-H4; formed O1-H4
barrier: 207 ± 2 kJ/mol
reaction energy: 65 ± 2 kJ/mol

reactant: CO[C:1]1(OCO)C=C[O:2][CH2:3][CH2:4]1
product: CO/[C:1](=C\C=[O:2])OCO.[CH2:3]=[CH2:4]
bonds: broken C1-C4, O2-C3
barrier: 244 ± 2 kJ/mol
reaction energy: 117 ± 2 kJ/mol

reactant: COC1(OC[OH:1])CCO[CH:3]=[CH:2]1
product: CO[C@@]12CCO[C@@H:3]([O:1]CO1)[CH2:2]2
bonds: broken O1-H4; formed O1-C3, C2-H4
barrier: 254 ± 2 kJ/mol
reaction energy: -42 ± 2 kJ/mol

reactant: COC1(OC[OH:1])CCO[CH:3]=[CH:2]1
product: CO[C@]12CCO[CH2:3][C@H:2]1[O:1]CO2
bonds: broken O1-H4; formed O1-C2, C3-H4
barrier: 312 ± 2 kJ/mol
reaction energy: -21 ± 2 kJ/mol